Computed reactions and barriers (gas phase, no zero-point energy; relative to separate molecules; products apart, ions in contact; closed-shell steps only; machine-learned potential)

C[C@]1([C@H](S)C=O)C[NH:1]C1=[S:2]>>C[C@]1([C@H](S)C=O)C[N:1]=C1[SH:2]
broken N1-H3; formed S2-H3
reaction energy 65 ± 3 kJ/mol, barrier 219 ± 3 kJ/mol

C[C@:1]1([C@H](S)C=O)[CH2:2][NH:3][C:4]1=S>>C[C:1](C(S)C=O)=[CH2:2].S=[C:4]=[NH:3]
broken C1-C4, C2-N3
reaction energy 52 ± 3 kJ/mol, barrier 248 ± 3 kJ/mol

C[C@]1([C@H:1]([SH:2])[CH:3]=O)CNC1=S>>CC1([CH:1]=[S:2])CNC1=S.O=[CH2:3]
broken C1-C3, S2-H4; formed C3-H4
reaction energy 126 ± 3 kJ/mol, barrier 288 ± 3 kJ/mol

C[C@]1([C@H](S)[CH:1]=[O:2])C[NH:3]C1=S>>C[C@]12C[N:3](C1=S)[C@H:1]([OH:2])[C@H]2S
broken N3-H4; formed C1-N3, O2-H4
reaction energy 92 ± 3 kJ/mol, barrier 318 ± 3 kJ/mol

C[CH:1]1C/C(=N/O)NCC1=[O:2]>>C[C:1]1=C([OH:2])CN/C(=N\O)C1
broken C1-H3; formed O2-H3
reaction energy 40 ± 3 kJ/mol, barrier 313 ± 3 kJ/mol

CC1C/C(=N/O)[NH:1][CH2:2][C:3]1=O>>CC(C/C(=N/O)[N:1]=[CH2:2])[CH:3]=O
broken N1-H4, C2-C3; formed C3-H4
reaction energy 123 ± 3 kJ/mol, barrier 404 ± 9 kJ/mol

NCCC(C=[N+]=[N-:2])=[O:1]>>NCCc1cn[n:2][o:1]1
formed O1-N2
reaction energy 26 ± 2 kJ/mol, barrier 46 ± 2 kJ/mol

NC[CH2:1]C(=O)C=[N+]=[N-:2]>>NC[CH:1]1C(=O)C=N[NH:2]1
broken C1-H3; formed C1-N2, N2-H3
reaction energy -29 ± 2 kJ/mol, barrier 246 ± 2 kJ/mol

O=C(CC[NH2:3])[CH:1]=[N+]=[N-:2]>>O=C1CC[NH:3][CH:1]1N=[NH:2]
broken N3-H4; formed C1-N3, N2-H4
reaction energy 26 ± 2 kJ/mol, barrier 254 ± 2 kJ/mol

N[CH2:4][CH2:1]C(C=[N+]=[N-:3])=[O:2]>>N[CH2:4][O:2]C1=CN=[N:3][CH2:1]1
broken C1-C4; formed C1-N3, O2-C4
reaction energy 42 ± 2 kJ/mol, barrier 319 ± 3 kJ/mol

CC[C:1]1=[CH:2]N([OH:3])CCC1(C)S>>CC[C@H:1]1[C@](C)(S)CCN2[C@@H:2]1[O:3]2
broken O3-H4; formed C1-H4, C2-O3
reaction energy 40 ± 3 kJ/mol, barrier 310 ± 3 kJ/mol

CCC1=[CH:1][N:2]([OH:3])CCC1(C)S>>CCC1=[C:1]=[N:2]CCC1(C)S.[OH2:3]
broken C1-H4, N2-O3; formed O3-H4
reaction energy 65 ± 3 kJ/mol, barrier 313 ± 3 kJ/mol

CCC1=C[N:1]([OH:2])[CH2:3]CC1(C)S>>CC/C(=C/[N:1]=[O:2])C(C)(S)C[CH3:3]
broken N1-C3, O2-H4; formed C3-H4
reaction energy 88 ± 3 kJ/mol, barrier 460 ± 4 kJ/mol

C1OCC1[CH:4]=[CH2:3].NN1C/[C:1]1=C/[OH:2]>>NN1C[C@@:1]1(C=[O:2])[C@@H:4](C1COC1)[CH3:3]
broken O2-H5; formed C1-C4, H5-C3
reaction energy -195 ± 4 kJ/mol, barrier 99 ± 4 kJ/mol

C1OCC1[CH:3]=[CH2:2].NN1C/C1=C/[OH:1]>>NN1C/C1=C/[O:1][CH:3](C1COC1)[CH3:2]
broken O1-H4; formed O1-C3, H4-C2
reaction energy -81 ± 4 kJ/mol, barrier 184 ± 4 kJ/mol

CC[CH:1]1C=C(OCCl)[NH:2]1>>CC/[CH:1]=C/C(OCCl)=[NH:2]
broken C1-N2
reaction energy -114 ± 3 kJ/mol, barrier 112 ± 3 kJ/mol

CCC1[CH:1]=C(OCCl)[NH:2]1>>CCC1[CH2:1]C(OCCl)=[N:2]1
broken N2-H3; formed C1-H3
reaction energy -67 ± 3 kJ/mol, barrier 314 ± 3 kJ/mol

CCC1[CH:1]=[C:2](OCCl)[NH:3]1>>CC[C@H]1[C@@H:1]2[C@@H:2](OCCl)[N:3]12
broken N3-H4; formed C1-N3, C2-H4
reaction energy 63 ± 3 kJ/mol, barrier 333 ± 3 kJ/mol

O[NH:2]C(N1CCC1)=[NH:1]>>O/[N:2]=C(\N1CCC1)[NH2:1]
broken N2-H3; formed N1-H3
reaction energy -12 ± 2 kJ/mol, barrier 186 ± 2 kJ/mol

N=C([NH:1]O)[N:2]1CCC1>>N=C([N-:1]O)[NH+:2]1CCC1
broken N1-H3; formed N2-H3
reaction energy 104 ± 3 kJ/mol, barrier 205 ± 2 kJ/mol

N=C(NO)[N:1]1[CH2:2][CH2:3][CH2:4]1>>N=C(NO)[N:1]=[CH2:2].[CH2:3]=[CH2:4]
broken N1-C4, C2-C3
reaction energy 86 ± 2 kJ/mol, barrier 275 ± 9 kJ/mol

c1cc[cH:3]c([CH+:2][CH3:1])c1>>C1=CC2=[CH:2][C+:3]2C=C1.[CH4:1]
broken C1-C2, C3-H4; formed C1-H4, C2-C3
reaction energy 240 ± 2 kJ/mol, barrier 424 ± 2 kJ/mol

c1cc([CH+:2][CH3:1])[cH:3][cH:4]c1>>C1=C[C@@H:4]([CH3:1])[C@@H:3]2C(=[CH:2]2)[CH+]1
broken C1-C2; formed C1-C4, C2-C3
reaction energy 309 ± 1 kJ/mol, barrier 511 ± 2 kJ/mol